Loss of ammonia, calculated (gas phase, no zero-point energy; products apart; closed-shell steps only; from a machine-learned potential, ±3 kJ/mol)

reaction energy, barrier in kJ/mol
NC1=CCSC1(N)CO → N.Nc1ccsc1CO: 14, 275
C=N[C@@H](F)[C@@](C)(O)C[C@H](C)N → C=N[C@@H](F)[C@@](C)(O)/C=C/C.N: 73, 299
N#CC(N)(O)Cc1ccccc1 → N.N#CC(=O)Cc1ccccc1: 54, 167
C[SiH2][C@@H](C)[C@@H](N)C=O → C[SiH2]/C(C)=C/C=O.N: 49, 262
NO[C@@H]1C(=O)[C@H]2O[C@@H]12 → N.O=C1C(=O)[C@@H]2O[C@H]12: -128, 275
CCC(N)(CC)[SiH](C)C → C/C=C(\CC)[SiH](C)C.N: 40, 306
N=COCC(N)C(N)N → N.N=CO/C=C\C(N)N: 76, 317
C[C@@]1(N)C=C(N)[C@H](O)C1 → C=C1C=C(N)C(O)C1.N: 58, 322
CC1=N[C@@H](N)[C@@H](C)CC1 → C=C1CCC(C)C=N1.N: 76, 295
C=C=C(C(C)C)C(N)O → C=C=C(C=O)C(C)C.N: 22, 172